[1,3] hydrogen shift: 15 computed examples (gas phase, no zero-point energy; closed-shell steps only; from a machine-learned potential)

barrier in kcal/mol
- CC(=O)[Si]1(O)CC1 → C=C(O)[Si]1(O)CC1: 67.4 ± 0.5
- CC(C)=C(F)C(S)/C=C/O → CC(C)=C(F)C(S)CC=O: 62.0 ± 0.7
- CC(=O)[C@H]1COC[C@@H]1C → C/C(O)=C1\COCC1C: 70.2 ± 0.4
- CC(C)(C)C(=O)CC(=O)CF → CC(C)(C)/C(O)=C/C(=O)CF: 60.9 ± 0.8
- C=C(C)C(C(=C)N)N(C)C → C=C(C)/C(=C(\C)N)N(C)C: 72.0 ± 0.7
- C=C(C#N)C(=O)NS → C=C(C#N)/C(O)=N\S: 46.4 ± 0.6
- NCN(NCO)[Si@H](O)[C@@H](N)S → NCN(NCO)[Si@H](O)[C@@H]([NH3+])[S-]: 27.1 ± 0.8
- CC1=C2POCN12 → CC1C2=POCN21: 31.8 ± 0.5
- CC(O)C(=O)N(N)C(C)(C)Cl → C/C(O)=C(\O)N(N)C(C)(C)Cl: 69.7 ± 0.8
- C#C/C(=N/O)C(=O)O → C#CC(N=O)C(=O)O: 71.1 ± 0.6
- CC1=CCC1N(C)C(N)=O → CC1=CCC1[NH+](C)C(=N)[O-]: 46.7 ± 0.7
- CO[C@H](N)O[C@H](C)CN=S → CO[C@H](N)O[C@H](C)/C=N/S: 55.6 ± 2.1
- C=C1COCC1CC=O → C=C1COCC1/C=C/O: 70.0 ± 0.4
- CC(C)(C)C(=O)CC(=O)CF → CC(C)(C)C(=O)/C=C(/O)CF: 62.7 ± 0.8
- OC1=NN2CC=C2C1 → O=C1CC2=CCN2N1: 43.5 ± 0.6